Computed reactions, easiest found (electronic energies, gas phase; products apart; closed-shell steps only; machine-learned potential)

reaction, reaction energy, barrier (kcal/mol)
C=C(C)/C(N[S+]=O)=C(\C)[O-]>>C=C(C)/C(=N/SO)C(C)=O,-5.0 ± 0.8,28.1 ± 0.8
C=C(C)/C(N[S+]=O)=C(\C)[O-]>>C=C1OS(=O)NC1=C(C)C,-7.3 ± 0.7,54.7 ± 2.2
C=C1C[C@](C)(Br)C[C@H]1C>>Br.C=C1CC(C)=CC1C,20.7 ± 0.7,48.2 ± 0.6
C=C1C[C@](C)(Br)C[C@H]1C>>C=C1C[C@H](C)[C@H](Br)[C@H]1C,2.1 ± 0.6,56.9 ± 0.7
C=C1C[C@](C)(Br)C[C@H]1C>>C=C(Br)CC(C)C(=C)C,19.6 ± 0.6,72.9 ± 0.7
C=C1C[C@](C)(Br)C[C@H]1C>>C[C@@H]1C[C@@]2(Br)C[C@]1(C)C2,8.8 ± 0.6,95.3 ± 0.7
CC1=[N+](C(C)C2CC2)[BH2-]1>>C=CCC(C)[N+]1=C(C)[BH2-]1,-7.0 ± 0.6,71.0 ± 0.6
CC1=[N+](C(C)C2CC2)[BH2-]1>>C1CC1.C=C1[BH2-]/[N+]1=C/C,29.7 ± 0.6,77.8 ± 0.6
CC1=[N+](C(C)C2CC2)[BH2-]1>>C.C=C1[BH2-]/[N+]1=C/C1CC1,24.1 ± 0.6,81.6 ± 0.7
NC#CC(CF)C(=O)O>>NC=C=CCF.O=C=O,-7.9 ± 0.7,42.7 ± 0.7
NC#CC(CF)C(=O)O>>N[C]/C=C/CF.O=C=O,9.2 ± 0.6,45.0 ± 0.6
NC#CC(CF)C(=O)O>>N=C=C1C(CF)C1(O)O,32.4 ± 0.6,51.8 ± 0.7
NC#CC(CF)C(=O)O>>C=C(C#CN)C(=O)O.F,8.5 ± 0.6,57.6 ± 0.6
C/C(=C(/O)Cl)C(C)(O)O>>C/C(O)=C(/C)C(=O)Cl.O,-1.9 ± 0.6,23.5 ± 0.7
C/C(=C(/O)Cl)C(C)(O)O>>CC(=O)/C(C)=C(\O)Cl.O,-2.5 ± 0.6,38.2 ± 0.6
C/C(=C(/O)Cl)C(C)(O)O>>CC(=C=O)C(C)(O)O.Cl,11.9 ± 0.6,50.3 ± 0.6
C/C(=C(/O)Cl)C(C)(O)O>>C/C=C(/O)Cl.CC(=O)O,0.6 ± 0.6,71.1 ± 0.6
COC1N=COCS1>>C=S.CO/C=N/C=O,16.6 ± 0.6,27.7 ± 0.6
COC1N=COCS1>>C1=NCOCS1.C=O,16.6 ± 0.6,52.0 ± 0.6
COC1N=COCS1>>C#N.C=O.COC=S,30.3 ± 0.6,59.1 ± 0.6
COC1N=COCS1>>CO/C=N/COC=S,4.0 ± 0.6,62.1 ± 0.6
COC1N=COCS1>>C/N=C/OCSC=O,-5.7 ± 0.6,68.9 ± 0.6
COC1N=COCS1>>[C-]#[N+]C(OC)SCO,22.6 ± 0.6,70.9 ± 0.6
CC[C@H](CS)[C@H](C)C(N)=O>>CC[C@@H]1CS[C@@](N)(O)[C@H]1C,5.4 ± 0.7,40.1 ± 0.7
CC[C@H](CS)[C@H](C)C(N)=O>>CC[C@@H]1CSC(=O)[C@H]1C.N,5.9 ± 0.7,45.5 ± 0.7
CC[C@H](CS)[C@H](C)C(N)=O>>C=C(CC)C(C)C(N)=O.S,18.2 ± 0.7,72.5 ± 0.7
CC[C@H](CS)[C@H](C)C(N)=O>>CCC(CS)C(C)=C=O.N,38.1 ± 0.7,81.2 ± 0.7
CC[C@H](CS)[C@H](C)C(N)=O>>C=S.CCCC(C)C(N)=O,26.6 ± 0.7,82.6 ± 0.7
CC[C@H](CS)[C@H](C)C(N)=O>>C[C@H]1[C@@H](CS)CC[C@@]1(N)O,9.8 ± 0.7,82.9 ± 0.7
CC[C@H](CS)[C@H](C)C(N)=O>>CCC(CC)CS.N=C=O,17.3 ± 0.7,88.0 ± 0.7
CC[C@H](CS)[C@H](C)C(N)=O>>C/C=C/CS.CCC(N)=O,22.2 ± 0.7,104.7 ± 0.8
N=C(S)/N=C\CN>>NC/C=N\C(N)=S,-12.6 ± 0.5,28.2 ± 0.5
N=C(S)/N=C\CN>>N=C([S-])/[NH+]=C\CN,10.2 ± 0.5,34.3 ± 0.5
N=C(S)/N=C\CN>>N/C=C/N=C(\N)S,-5.5 ± 0.5,43.4 ± 0.5
N=C(S)/N=C\CN>>N=C(S)NC1CN1,9.6 ± 0.5,58.6 ± 0.5